Calculated barriers (electronic energies, gas phase; closed-shell steps only)

**CN(C)C(O)/C=C/C(F)(F)F**
1. CNC.O=C/C=C/C(F)(F)F; barrier 36.0 ± 0.8 kcal/mol
2. C=NC.O/C=C/CC(F)(F)F; barrier 57.7 ± 0.8 kcal/mol
3. CN(C)C=C=CC(F)(F)F.O; barrier 58.5 ± 0.8 kcal/mol
4. CN(C)[C@@H](O)[C@H]1[C@H](F)C1(F)F; barrier 85.2 ± 0.8 kcal/mol
5. CN(C)C(O)C=C=C(F)F.F; barrier 85.7 ± 0.8 kcal/mol


**CCC(CNOC)/C(Cl)=N/N**
1. C=N.CCC(OC)/C(Cl)=N/N; barrier 71.0 ± 2.2 kcal/mol
2. C=N.CC/C=C(\Cl)N=[NH2+].C[O-]; barrier 71.5 ± 2.1 kcal/mol


**OC(Br)(Br)[C@@]12C[C@@H]1O2**
1. C=C(C=O)C(O)(Br)Br; barrier 18.7 ± 0.6 kcal/mol
2. C=CC(=O)C(O)(Br)Br; barrier 19.2 ± 0.6 kcal/mol
3. Br.O=C(Br)[C@@]12C[C@@H]1O2; barrier 23.5 ± 0.6 kcal/mol